Calculated reactions and barriers (gas phase, electronic energies; relative to the pair in contact; products in contact; closed-shell steps only; ±0.03 eV)

N#C[CH2:1]C(F)(F)F.N#[C-:2]>>N#C[CH-:1]C(F)(F)F.N#[CH:2]
broken C1–H3; formed H3–C2
Ea = 0.30 eV, energy change 0.11 eV

FC(F)(F)CC#[N:1].N#[C-:2]>>N#[C:2]/[N:1]=[C-]\CC(F)(F)F
formed N1–C2
Ea = 1.88 eV, energy change 1.34 eV

* * *

N#CC[c:1]1ccncc1.N#C[CH2-:2]>>N#CC[C:1]1([CH2:2]C#N)C=C[N-]C=C1
formed C1–C2
Ea = 0.53 eV, energy change -0.09 eV

N#CCc1ccnc[cH:1]1.N#C[CH2-:2]>>N#CCC1=C[CH-]N=C[CH:1]1[CH2:2]C#N
formed C1–C2
Ea = 0.76 eV, energy change 0.33 eV

C([CH2-:3])#[N:4].N#CC[c:1]1ccnc[cH:2]1>>N#CC[C@@H:1]1C=CN=C[C@H:2]1[N-:4]C#[CH:3]
broken C3–H5; formed C1–H5, C2–N4
Ea = 3.10 eV, energy change 2.03 eV

* * *

CC#C[CH2:1]C#N.N#C[CH2-:2]>>CC#C[CH-:1]C#N.N#C[CH3:2]
broken C1–H3; formed H3–C2
Ea = 0.15 eV, energy change -0.74 eV

C[C:1]#CCC#N.N#C[CH2-:2]>>C/[C:1](=[C-]/CC#N)[CH2:2]C#N
formed C1–C2
Ea = 0.58 eV, energy change -0.56 eV

CC#[C:1]CC#N.N#C[CH2-:2]>>C[C-]=[C:1](CC#N)[CH2:2]C#N
formed C1–C2
Ea = 0.69 eV, energy change -0.46 eV

N#CCC#C[CH3:1].N#C[CH2-:2]>>N#CCC#C[CH2-:1].N#C[CH3:2]
broken C1–H3; formed H3–C2
Ea = 0.78 eV, energy change 0.02 eV

CC#CCC#[N:1].N#C[CH2-:2]>>CC#CC/[C-]=[N:1]\[CH2:2]C#N
formed N1–C2
Ea = 1.64 eV, energy change 0.95 eV

* * *

COC[CH2:1]C#N.N#C[CH2-:2]>>COC[CH-:1]C#N.N#C[CH3:2]
broken C1–H3; formed H3–C2
Ea = 0.50 eV, energy change -0.22 eV

N#CCCO[CH3:1].N#C[CH2-:2]>>N#CCCO[CH2-:1].N#C[CH3:2]
broken C1–H3; formed H3–C2
Ea = 1.26 eV, energy change 1.21 eV

C[O:2][CH2:1]CC#N.N#C[CH2-:3]>>C[O-:2].N#CC[CH2:1][CH2:3]C#N
broken C1–O2; formed C1–C3
Ea = 1.29 eV, energy change -0.43 eV

COCCC#[N:1].N#C[CH2-:2]>>COCC/[C-]=[N:1]\[CH2:2]C#N
formed N1–C2
Ea = 1.72 eV, energy change 1.12 eV

* * *

C#CC[CH2:1][C:2]#N.[O-]P(O)(=[O:3])[OH:4]>>C#CC[CH2:1][O:3]P(=O)(O)[O-:4].N#[CH:2]
broken C1–C2, O4–H5; formed C1–O3, C2–H5
Ea = 2.56 eV, energy change 0.57 eV

* * *

C[C:1]#[N:2].O=P(O)([O-:3])[OH:4]>>C[C:1](=[NH:2])[O:3]P(=O)(O)[O-:4]
broken O4–H5; formed C1–O3, N2–H5
Ea = 0.94 eV, energy change -0.02 eV

N#[C:2][CH3:1].[O-]P(O)(O)=[O:3]>>N#[C-:2].O=P(O)(O)[O:3][CH3:1]
broken C1–C2; formed C1–O3
Ea = 2.32 eV, energy change 1.85 eV

C[C:1]#[N:2].O=[P:3]([O-])(O)[OH:4]>>C/[C:1](=[N:2]/[P:3](=O)([O-])O)[OH:4]
broken P3–O4; formed C1–O4, N2–P3
Ea = 3.44 eV, energy change 0.03 eV

* * *

N#C[CH2:1]c1ccncc1.[F-:2]>>N#C[CH-:1]c1ccncc1.[FH:2]
broken C1–H3; formed H3–F2
Ea = 0.02 eV, energy change -0.33 eV

N#CCc1ccn[cH:1]c1.[F-:2]>>N#CCC1=C[CH:1]([F:2])[N-]C=C1
formed C1–F2
Ea = 1.01 eV, energy change 0.91 eV

N#[C:2][CH2:1]c1ccncc1.[F-:3]>>N#[C-:2].c1cc([CH2:1][F:3])ccn1
broken C1–C2; formed C1–F3
Ea = 1.81 eV, energy change 0.73 eV

N#[C:2][CH2:1]c1ccnc[cH:3]1.[F-:4]>>C1=CC(=[CH2:1])[CH:3]([F:4])C=N1.N#[C-:2]
broken C1–C2; formed C3–F4
Ea = 2.57 eV, energy change 2.19 eV

* * *

CP(C)[CH2:1]C#N.[F-:2]>>CP(C)[CH-:1]C#N.[FH:2]
broken C1–H3; formed H3–F2
Ea = 0.02 eV, energy change -0.06 eV

C[P:2](C)[CH2:1]C#N.[F-:3]>>C[P:2](C)[F:3].N#C[CH2-:1]
broken C1–P2; formed P2–F3
Ea = 0.84 eV, energy change 0.65 eV